[1,4] hydrogen shift, calculated reaction energy (gas phase, electronic energies; closed-shell steps only)

reaction energy in kcal/mol
CC/C(COC)=C(/CC)NN>>CC/C(=[NH+]\[NH-])C(CC)COC  9.0 ± 0.8
C=C(CN)NP>>C/C(CN)=[NH+]/[PH-]  16.1 ± 0.4
C[SiH2]/C(C)=C/P(C)N>>C=P(N)=CC(C)[SiH2]C  35.5 ± 0.6
C=C1SC=CN1N>>C=C1SCC=[N+]1[NH-]  19.9 ± 0.5
C/C(Br)=C(\C)SN>>CC(=S=N)C(C)Br  15.9 ± 0.5
C=C(O)/C(=N/C)C(C)C>>C=C([O-])/C(=[NH+]/C)C(C)C  14.8 ± 0.6
O=CO/C(C=O)=[NH+]\[O-]>>O=CO/C(=C/O)N=O  7.9 ± 0.6
C=C1SC=CN1N>>Cc1scc[n+]1[NH-]  4.7 ± 0.5
C[C@@H]1CC=N[C@@](F)(Cl)[C@]1(O)F>>C[C@@H]1CC=[NH+][C@@](F)(Cl)[C@]1([O-])F  41.9 ± 0.8
CN(O)C1C=C1/C=C/N>>CN([O-])C1C/C1=C\C=[NH2+]  16.6 ± 2.1
C#CN(O)C(=O)CBr>>C#C/[N+]([O-])=C(/O)CBr  14.6 ± 0.6
O=C(/C=C(\[O-])CCCl)CC(F)(F)F>>O=C(C[CH-]Cl)CC(=O)CC(F)(F)F  49.6 ± 0.9